Computed reactions, easiest found (electronic energies, gas phase; products apart; from a machine-learned potential)

product, barrier, reaction energy (kcal/mol)

From [N-]=[N+]=N[C@@H]1CCC[C@H]1CN
N#N.NCC1CCCC=N1	39.3 ± 2.1	-51.3 ± 0.7
N#N.N=C1CCCC1CN	40.2 ± 2.1	-53.9 ± 0.7
NCC1=CCCC1.[N-]=[N+]=N	41.3 ± 0.7	17.9 ± 0.7
NCC1C=CCC1.[N-]=[N+]=N	45.9 ± 0.7	19.4 ± 0.7
NC[C@]12CCC[C@H]1N=NN2	54.0 ± 0.7	-11.3 ± 0.7
N=N/N=C1\CCCC1CN	58.6 ± 0.7	6.8 ± 0.7
N=N/N=C1/CCCC1CN	61.0 ± 0.7	8.2 ± 0.7


From [N-]=[N+]=N[C@@H]1CCC[C@@H]1[N+](=O)[O-]
N#N.O=[N+]([O-])C1C=NCCC1	37.9 ± 2.1	-49.2 ± 0.8
N#N.O=[N+]([O-])C1CCCC=N1	45.4 ± 2.1	-51.6 ± 0.8


From COC(=O)[C@@H]1CCC[C@H]1C(=O)N=[N+]=[N-]
COC(=O)[C@@H]1CCC[C@H]1c1nnno1	18.5 ± 1.0	13.0 ± 1.0